Easiest reactions found, calculated (gas phase, no zero-point energy; relative to separate molecules; closed-shell steps only; from a machine-learned potential, ±0.6 kcal/mol)

reactant: CCCN=C=N.CPC1=C(C)C1
product: CCC/N=C/NC1(C)C/C1=P/C
barrier: 38.8 kcal/mol
reaction energy: -29.7 kcal/mol

* * *

reactant: C[C@H]1S[C@@H]2CN[C@H]1C2=N
product: C=CSC1CNC=C1N
barrier: 59.7 kcal/mol
reaction energy: 14.9 kcal/mol

reactant: C[C@H]1S[C@@H]2CN[C@H]1C2=N
product: C=NC1C([NH-])=C[SH+]C1C
barrier: 70.1 kcal/mol
reaction energy: 50.3 kcal/mol

reactant: C[C@H]1S[C@@H]2CN[C@H]1C2=N
product: C[C@H]1S[C@@H]2CN3[C@H]1[C@]23N
barrier: 84.7 kcal/mol
reaction energy: 25.9 kcal/mol

reactant: C[C@H]1S[C@@H]2CN[C@H]1C2=N
product: CCSC1CN=CC1=N
barrier: 101.7 kcal/mol
reaction energy: 2.4 kcal/mol